[R]C=C=C with hydrogen chloride: computed barriers against R (gas phase, electronic energies; reactants and products apart; lowest routes found; ±1.9 kJ/mol)

R = silyl: C=C=C[SiH3].Cl → C#CC[SiH3].Cl

| R | barrier (kJ/mol) | reaction energy (kJ/mol) |
|---|---|---|
| cyclobutyl | 140 | +3 |
| methyl | 141 | +3 |
| silyl | 146 | +11 |
| chloromethyl | 146 | 0 |
| difluoromethyl | 155 | 0 |
| carboxy | 161 | +16 |